Isomers, calculated energies in kcal/mol (gas phase, no zero-point energy; best shapes found)

N=CC(=C=C=O)CO < N=COCC#CC=O < NC1OCC1=C=C=O
0, 1 ± 1, 8 ± 1

CC1=C(F)C(=O)C1N < C/C(=C\N)C(F)=C=O < C=C(C=[NH2+])/C(F)=C/[O-] < CC1(C=N)C(O)=C1F
0, 11 ± 1, 37 ± 2, 48 ± 1

CC1=C[C@H]2C=C(C)[C@]1(C)C2=O < CC#CC1CC(C)=C(C)C1=O < CC1=C=C2CC(C)=C(C)C2O1
0, 9 ± 1, 53 ± 1

CN=C=C1CS1 < C=NC#CCS < CN[C]C1=CS1
0, 2 ± 1, 41 ± 1

C[C@H]1CC[C@@H](Br)CC1=N < NC1=CCCCC(Br)C1 < N[C@@]12C[C@H](Br)CC[C@@H]1C2 < [NH3+][C@]12[CH-][C@H]1CC[C@@H](Br)C2 < [NH3+][C@]12C[C-]1CC[C@@H](Br)C2
0, 7 ± 1, 16 ± 1, 88 ± 1, 89 ± 1

CC1(C)CC(Cl)CC1=S < CC(C)=C1CC(C)(Cl)S1 < C=C(Cl)CC(S)=C(C)C < C=C(C)[C@]1(S)C[C@@H](Cl)C1 < C=C(C)[C@@]1(S)C[C@]1(C)Cl
0, 14 ± 1, 21 ± 1, 26 ± 1, 30 ± 1